Lowest calculated barriers found (electronic energies, gas phase; products apart; closed-shell steps only; from a machine-learned potential)

reaction, reaction energy, barrier (kcal/mol)
C=C(O)C(C)(NNC=N)OC >> C/C(O)=C(/C)NNC=N.C=O  13.8 ± 0.8  56.6 ± 0.8
C=C(O)C(C)(NNC=N)OC >> C=C(O)/C(C)=N\NC=N.CO  9.2 ± 0.8  60.2 ± 0.8
C=C(O)C(C)(NNC=N)OC >> C=C(O)C(=C)NNC=N.CO  17.7 ± 0.8  65.1 ± 0.8
C=C(O)C(C)(NNC=N)OC >> COC1(C)NNCNCC1=O  -6.8 ± 0.8  68.2 ± 0.8
C=C(O)C(C)(NNC=N)OC >> C.C=C(O)/C(=N/NC=N)OC  7.4 ± 0.8  89.8 ± 0.8
COC1=CCNCC1C >> C=C/C(=C/C)OC.C=N  37.9 ± 0.6  59.0 ± 0.7
COC1=CCNCC1C >> COC1=CC[NH2+]C[C-]1C  53.9 ± 0.7  68.0 ± 0.6
COC1=CCNCC1C >> C[C@@H]1CNC[C@@H](C)C1=O  -21.4 ± 0.6  74.8 ± 2.1
COC1=CCNCC1C >> C=NCC/C(=C\C)OC  16.7 ± 0.6  87.2 ± 2.1
COC1=CCNCC1C >> C=NC/C=C(\CC)OC  18.1 ± 0.6  108.0 ± 0.6
NC1N=C(Cl)C(=S)S1 >> NC=[N+]=C(Cl)C(=S)[S-]  22.4 ± 0.6  25.0 ± 0.6
NC1N=C(Cl)C(=S)S1 >> N/C=N/C(Cl)=C1SS1  20.2 ± 0.6  39.7 ± 2.1
NC1N=C(Cl)C(=S)S1 >> N=C/N=C(/Cl)C(=S)S  22.5 ± 0.6  55.4 ± 0.6
NC1N=C(Cl)C(=S)S1 >> [NH2+]=c1[nH]c(Cl)c([S-])s1  9.8 ± 0.6  55.6 ± 0.6
NC1N=C(Cl)C(=S)S1 >> N=CSC(=S)C(=N)Cl  20.2 ± 0.6  63.1 ± 0.6
NC1N=C(Cl)C(=S)S1 >> NSc1scnc1Cl  0.6 ± 0.6  65.6 ± 0.6
C=CC(C)(C)NCP >> CC1PCNC1(C)C  -24.3 ± 0.6  51.5 ± 0.6
C=CC(C)(C)NCP >> CC=C(C)C.N=CP  11.9 ± 0.6  52.2 ± 0.6
C=CC(C)(C)NCP >> C=CC(C)(C)N=C.P  18.8 ± 0.6  54.8 ± 0.6
C=CC(C)(C)NCP >> C=[C-]C(C)(C)[NH2+]CP  65.7 ± 0.6  68.2 ± 0.6
C=CC(C)(C)NCP >> CC1N(CP)C1(C)C  4.8 ± 0.6  72.7 ± 0.6
CC(=O)N1C(CN)=C(N)N1C >> C/N=C(N)/C(CN)=N/C(C)=O  -43.3 ± 0.8  25.1 ± 0.8
CC(=O)N1C(CN)=C(N)N1C >> C/N=C(N)/C(CN)=N\C(C)=O  -40.1 ± 0.8  28.8 ± 0.8
C=C(NC)C(CC)CC >> CCC(CC)/C(C)=N\C  -0.7 ± 0.6  61.8 ± 0.6
C=C(NC)C(CC)CC >> C=C([NH2+]C)[C-](CC)CC  62.9 ± 0.6  77.0 ± 0.7
C=C(NC)C(CC)CC >> C=C(/C=C/C)NC.CC  19.6 ± 0.6  83.8 ± 2.1
C=C(NC)C(CC)CC >> CCC1(CC)CC1NC  14.4 ± 0.6  84.0 ± 2.1
C=CN(C)C(=C)N >> C=C([NH-])/[N+](C)=C\C  34.9 ± 0.5  44.8 ± 0.5
C=CN(C)C(=C)N >> C=C[NH+](C)C(=C)[NH-]  44.0 ± 0.5  52.9 ± 0.5
C=CN(C)C(=C)N >> C=C(N)/[N+]([CH2-])=C/C  32.2 ± 0.5  53.2 ± 0.5
C=CN(C)C(=C)N >> C=CN(C)C(C)=N  -10.5 ± 0.5  53.2 ± 0.5
C=CN(C)C(=C)N >> C=CC/C(N)=N/C  -10.0 ± 0.5  60.4 ± 0.5
[SiH3]C1(S)CNCO1 >> OCNCC([SiH3])=S  7.6 ± 0.5  34.1 ± 0.5
[SiH3]C1(S)CNCO1 >> S[SiH2]C1CNCO1  -22.5 ± 0.5  40.6 ± 0.5
[SiH3]C1(S)CNCO1 >> O=C([SiH3])CNCS  4.3 ± 0.5  49.3 ± 0.5
[SiH3]C1(S)CNCO1 >> S.[SiH3]C1=CNCO1  19.3 ± 0.5  54.2 ± 0.5
[SiH3]C1(S)CNCO1 >> OCNCC(=[SiH2])S  25.2 ± 0.5  61.9 ± 0.5
[SiH3]C1(S)CNCO1 >> S.[SiH2]=C1CNCO1  39.5 ± 0.5  62.9 ± 0.5
[SiH3]C1(S)CNCO1 >> CNCOC([SiH3])=S  1.6 ± 0.5  72.2 ± 0.5
C=C(C(=C)C(C)(C)O)C(F)=S >> C=C1C(=C)C(C)(C)OC1=S.F  -11.6 ± 0.8  35.6 ± 0.8
C=C(C(=C)C(C)(C)O)C(F)=S >> CC(C)(O)C1=C(C(F)=S)CC1  0.6 ± 0.8  38.0 ± 0.8
C=C(C(=C)C(C)(C)O)C(F)=S >> C=C1/C(=C(\F)S)COC1(C)C  -3.3 ± 0.8  40.7 ± 0.8
C=C(C(=C)C(C)(C)O)C(F)=S >> C=C=C(C)C(F)=S.CC(C)=O  17.6 ± 0.8  56.1 ± 0.8
C=C(C(=C)C(C)(C)O)C(F)=S >> C=C1C(C)(C)OC1(C)C(F)=S  5.2 ± 0.8  68.3 ± 0.8
C=C(C(=C)C(C)(C)O)C(F)=S >> C=CC(=C)C(F)=S.CC(C)=O  10.5 ± 0.8  83.3 ± 0.8
O=C(F)C1(Cl)CO1 >> O=C(F)C(=O)CCl  -20.8 ± 0.5  46.6 ± 0.6
O=C(F)C1(Cl)CO1 >> F[C@@]1(Cl)O[C@]12CO2  38.0 ± 0.5  59.8 ± 0.5
O=C(F)C1(Cl)CO1 >> F[C@@]12OC[C@]1(Cl)O2  35.0 ± 0.5  67.0 ± 0.5
C=C[C@@]1(C(C)C)N[C@H]1ON >> C=CC1(C(C)C)C=N1.NO  24.9 ± 0.7  66.3 ± 0.7
C=C[C@@]1(C(C)C)N[C@H]1ON >> C=CC(/N=C/ON)C(C)C  -17.9 ± 0.7  68.9 ± 0.7
C=C[C@@]1(C(C)C)N[C@H]1ON >> CC(C)/C(C=N)=C/CON  -13.2 ± 0.7  69.8 ± 0.7
C=C[C@@]1(C(C)C)N[C@H]1ON >> C=CC1(C(C)C)NC1=O.N  -31.6 ± 0.7  80.8 ± 0.7
C=C[C@@]1(C(C)C)N[C@H]1ON >> C[C@H]1CCC[C@]12N[C@H]2ON  -17.2 ± 0.7  104.8 ± 0.8
C=CC1(S)NOC(=C)C1=C >> C=Cc1noc(=C)c1=C.S  -1.6 ± 0.7  41.5 ± 0.7
C=CC1(S)NOC(=C)C1=C >> C=C[C@@]12NO[C@@](C)(S1)C2=C  10.2 ± 0.7  46.9 ± 0.7
C=CC1(S)NOC(=C)C1=C >> S[C@@]12NOC3=C1CC[C@@H]2C3  48.6 ± 0.7  80.7 ± 2.1